Loss of methanol, calculated (gas phase, electronic energies; products apart; closed-shell steps only; machine-learned potential)

(barrier, reaction energy; kcal/mol)
COC(=S)Cc1ccco1>>CO.S=C=Cc1ccco1  79.1 ± 0.7  +32.2 ± 0.7
CO/C(=C(/C)Cl)C(C)C>>CC(C)=C=C(C)Cl.CO  80.0 ± 0.6  +25.9 ± 0.6
CC/C(=N/C)C(O)(F)OC>>CC/C(=N/C)C(=O)F.CO  41.9 ± 0.7  +6.9 ± 0.7
COC(C)(C=S)CN>>C/C(C=S)=C\N.CO  68.1 ± 0.6  +0.5 ± 0.6
CO[C@@H]1C[C@H]1CO>>CO.OCC1=CC1  83.5 ± 0.3  +41.2 ± 0.3
CC[C@@H](S)[C@@H](C)C(O)(O)OC>>CC[C@@H](S)[C@@H](C)C(=O)O.CO  38.8 ± 0.8  +0.8 ± 0.8